Computed reactions, easiest found (gas phase, no zero-point energy; closed-shell steps only; ±0.6 kcal/mol)

Reactions of CSc1cc(CF)co1

| product | barrier (kcal/mol) | reaction energy (kcal/mol) |
|---|---|---|
| CO/C=C(\C=C=S)CF | 83 | +32 |

* * *

Reactions of Cc1cc(O)sc1F

| product | barrier (kcal/mol) | reaction energy (kcal/mol) |
|---|---|---|
| CC1=C(F)SC(=O)C1 | 64 | -9 |
| CC(=C=CO)C(F)=S | 69 | +32 |
| C/C(C=C=O)=C(\F)S | 72 | +19 |
| CC1=C(F)C1C(O)=S | 93 | +45 |
| CC1=CC(=O)SC1F | 93 | -13 |
| C=C(/C=C/O)C(F)=S | 119 | +20 |